Easiest reactions found, calculated (gas phase, no zero-point energy; from a machine-learned potential, ±1.2 kJ/mol)

reaction, reaction energy, barrier (kJ/mol)
C=CCC([O-])C=O>>[CH-]=CCC(O)C=O,+94,96
C=CCC([O-])C=O>>C=[C-]CC(O)C=O,+100,103
C=CCC([O-])C=O>>O=CC1C[CH-]CO1,+102,105
C=CCC([O-])C=O>>C=CCO/C=C/[O-],+67,115
C=CCC([O-])C=O>>C=C[CH-]C(O)C=O,+31,133
C=CCC([O-])C=O>>C=CCC(O)[C-]=O,+77,143